Easiest reactions found, calculated (gas phase, no zero-point energy; products apart; closed-shell steps only; ±0.5 kcal/mol)

CCC/C(S)=N/N

| product | reaction energy (kcal/mol) | barrier (kcal/mol) | kind |
|---|---|---|---|
| CCCC#[N+][NH-].S | 47 | 55 | loss of hydrogen sulfide |